Easiest reactions found, calculated (gas phase, no zero-point energy; reactants and products apart; closed-shell steps only; from a machine-learned potential)

Reactions of C=C(N)NCF.C=NCC(O)O
* CC(N)(C/N=C/C(O)O)NCF, activation energy 168 ± 4 kJ/mol   ΔE = -87 ± 4 kJ/mol  (addition)
* C=C(N)N(CF)CNCC(O)O, activation energy 221 ± 4 kJ/mol   ΔE = -56 ± 4 kJ/mol  (addition)

Reactions of CC(C)[C@](C)(O)[C@@H](C)O
* C=CC(C)(O)C(C)C.O, activation energy 298 ± 2 kJ/mol   ΔE = 67 ± 2 kJ/mol  (loss of water)
* C=C(C(C)C)C(C)O.O, activation energy 299 ± 2 kJ/mol   ΔE = 68 ± 2 kJ/mol  (loss of water)
* CC(C)=C(C)C(C)O.O, activation energy 314 ± 2 kJ/mol   ΔE = 63 ± 2 kJ/mol  (loss of water)
* CC(=O)C(C)O.CCC, activation energy 375 ± 2 kJ/mol   ΔE = 37 ± 2 kJ/mol
* C.CC(C)C(=O)C(C)O, activation energy 375 ± 2 kJ/mol   ΔE = 25 ± 2 kJ/mol  (loss of methane)
* CC(C)C(C)O.CC=O, activation energy 387 ± 2 kJ/mol   ΔE = 67 ± 2 kJ/mol  (loss of acetaldehyde)
* CC(=O)C(C)C.CCO, activation energy 388 ± 2 kJ/mol   ΔE = 53 ± 2 kJ/mol  (loss of ethanol)

Reactions of C/C=N/C1NC=NO1
* CC=N.c1ncon1, activation energy 175 ± 2 kJ/mol   ΔE = 0 ± 2 kJ/mol
* C[C@H]1N=CN[C@@H]1N=O, activation energy 192 ± 2 kJ/mol   ΔE = 37 ± 2 kJ/mol  ([3,3] sigmatropic shift)
* C/C=N/C=N\C=N/O, activation energy 210 ± 2 kJ/mol   ΔE = 50 ± 2 kJ/mol
* CC1N=CON1C=N, activation energy 212 ± 2 kJ/mol   ΔE = 12 ± 2 kJ/mol  ([3,3] sigmatropic shift)
* C/C=N/C=N/C=N\O, activation energy 217 ± 2 kJ/mol   ΔE = 48 ± 2 kJ/mol
* C/C=N/C1N[C]NO1, activation energy 261 ± 2 kJ/mol   ΔE = 114 ± 2 kJ/mol  ([1,2] hydrogen shift)

Reactions of C=NC/C=C/N.CC1(Cl)CSC1
* C=NC[C@H](C=N)C[C@@](C)(Cl)CS, activation energy 195 ± 4 kJ/mol   ΔE = -91 ± 4 kJ/mol